Calculated reactions, lowest barriers found (electronic energies, gas phase; products apart; closed-shell steps only)

C/C(CPCO)=N\C=O
→ C=C(CPCO)/N=C\O: ΔE = 32 ± 3 kJ/mol, barrier 144 ± 3 kJ/mol


C=CCN/C=C/[SiH3]
→ C=CCC([SiH3])C=N: ΔE = -8 ± 2 kJ/mol, barrier 159 ± 2 kJ/mol
→ C=CC/N=C/C[SiH3]: ΔE = -1 ± 2 kJ/mol, barrier 267 ± 2 kJ/mol
→ C=CC.N=C=C[SiH3]: ΔE = 77 ± 2 kJ/mol, barrier 269 ± 2 kJ/mol
→ C[C@@H]1CN=C[C@@H]1[SiH3]: ΔE = -78 ± 2 kJ/mol, barrier 307 ± 2 kJ/mol


CCO[C@@H](C)O[C@]([SiH3])(S)CN
→ CCOC(C)O.NCC([SiH3])=S: ΔE = 45 ± 3 kJ/mol, barrier 159 ± 3 kJ/mol
→ CCO[C@@H](C)O[SiH2][C@H](S)CN: ΔE = -175 ± 3 kJ/mol, barrier 185 ± 3 kJ/mol
→ CCOC(C)O.NCC(=[SiH2])S: ΔE = 122 ± 3 kJ/mol, barrier 289 ± 4 kJ/mol
→ CC.C[C@@H]1O[SiH2][C@@](S)(CN)O1: ΔE = -133 ± 3 kJ/mol, barrier 299 ± 3 kJ/mol


C=CC(CC#N)N/C=C/c1cccs1
→ C=C=NC/C=C/N/C=C/c1cccs1: ΔE = 113 ± 4 kJ/mol, barrier 201 ± 4 kJ/mol
→ C[C@H]1[C@@H](c2cccs2)C=N[C@@H]1CC#N: ΔE = -91 ± 4 kJ/mol, barrier 307 ± 4 kJ/mol
→ C#N.C=CC(=C)N/C=C/c1cccs1: ΔE = 91 ± 4 kJ/mol, barrier 326 ± 9 kJ/mol
→ C=C.N#CC/C=N\C=C\c1cccs1: ΔE = 97 ± 4 kJ/mol, barrier 444 ± 4 kJ/mol


CNC(C)(S)C#CP
→ C[NH2+]C(C)([S-])C#CP: ΔE = 71 ± 2 kJ/mol, barrier 118 ± 2 kJ/mol
→ CNC(C)=C=C=P.S: ΔE = 48 ± 2 kJ/mol, barrier 167 ± 2 kJ/mol
→ C#CP.CNC(C)=S: ΔE = 14 ± 2 kJ/mol, barrier 246 ± 2 kJ/mol
→ CC1=C(S)C(P)CN1: ΔE = -143 ± 2 kJ/mol, barrier 261 ± 2 kJ/mol
→ CNC1(C)S/C1=C/P: ΔE = -59 ± 2 kJ/mol, barrier 266 ± 2 kJ/mol


[BH3-]O/C(C)=[NH+]\C=C=O
→ BOC(C)NC=C=O: ΔE = -82 ± 2 kJ/mol, barrier 78 ± 2 kJ/mol


C[C@@H]1C(=O)CC[C@@H]1Br
→ Br.CC1C=CCC1=O: ΔE = 88 ± 2 kJ/mol, barrier 224 ± 2 kJ/mol
→ CC1(Br)CCCC1=O: ΔE = -2 ± 2 kJ/mol, barrier 261 ± 2 kJ/mol
→ C[C@H]1C[C@@H](Br)CC1=O: ΔE = 3 ± 2 kJ/mol, barrier 284 ± 2 kJ/mol
→ CC1=C(O)CCC1Br: ΔE = 28 ± 2 kJ/mol, barrier 312 ± 2 kJ/mol
→ C[C@@H]1C(O)=CC[C@@H]1Br: ΔE = 52 ± 2 kJ/mol, barrier 321 ± 2 kJ/mol
→ C=CC(Br)CCC=O: ΔE = 102 ± 2 kJ/mol, barrier 342 ± 3 kJ/mol
→ CCC(Br)C(C)=C=O: ΔE = 91 ± 2 kJ/mol, barrier 343 ± 2 kJ/mol
→ C[C@H]1[C@@H](Br)C[C@@H]1C=O: ΔE = 109 ± 2 kJ/mol, barrier 365 ± 9 kJ/mol


C=CCN/C=C/CC(=O)O
→ C=CCC(C=N)CC(=O)O: ΔE = -32 ± 3 kJ/mol, barrier 157 ± 3 kJ/mol
→ C=CCNCC=C.O=C=O: ΔE = 7 ± 3 kJ/mol, barrier 215 ± 3 kJ/mol
→ C=CCN[C@@H]1C[C@H]1C(=O)O: ΔE = 33 ± 3 kJ/mol, barrier 262 ± 3 kJ/mol
→ C=CC/N=C/CCC(=O)O: ΔE = -14 ± 3 kJ/mol, barrier 273 ± 3 kJ/mol
→ C[C@@H]1CN=C[C@@H]1CC(=O)O: ΔE = -99 ± 3 kJ/mol, barrier 295 ± 3 kJ/mol
→ C=CCN/C=C/C.O=C=O: ΔE = -21 ± 3 kJ/mol, barrier 316 ± 3 kJ/mol
→ C=CCN/C=C/C=C=O.O: ΔE = 148 ± 3 kJ/mol, barrier 325 ± 3 kJ/mol


C=CNC(C=C)CN
→ C=CN/C=C/C.C=N: ΔE = 79 ± 2 kJ/mol, barrier 212 ± 2 kJ/mol
→ C=C[C@@H]1CN[C@@H](C)N1: ΔE = -45 ± 2 kJ/mol, barrier 253 ± 2 kJ/mol
→ C=CNC(=C)C=C.N: ΔE = 32 ± 2 kJ/mol, barrier 274 ± 2 kJ/mol
→ C=CC(CN)/N=C/C: ΔE = -15 ± 2 kJ/mol, barrier 280 ± 2 kJ/mol
→ C=C=CCN.CC=N: ΔE = 115 ± 2 kJ/mol, barrier 291 ± 2 kJ/mol
→ C=[C-]C(CN)[NH2+]C=C: ΔE = 296 ± 2 kJ/mol, barrier 303 ± 2 kJ/mol
→ C[C@@H]1CC=N[C@H]1CN: ΔE = -104 ± 2 kJ/mol, barrier 325 ± 2 kJ/mol


C=C[C@@]1(C)C[C@H](N)/C1=N\N
→ C=CC(C)(C#[N+][NH-])CCN: ΔE = 99 ± 3 kJ/mol, barrier 334 ± 3 kJ/mol
→ C=CC(C)(C)/C(C=N)=N/N: ΔE = -34 ± 3 kJ/mol, barrier 382 ± 3 kJ/mol


C=CCN/C=C\CCl
→ C=CCC(C=N)CCl: ΔE = -32 ± 2 kJ/mol, barrier 176 ± 2 kJ/mol
→ C[C@@H]1CN=C[C@H]1CCl: ΔE = -98 ± 2 kJ/mol, barrier 332 ± 3 kJ/mol


C/C(F)=C(/CS)C(C)ON
→ C/C=C(\CS)C(C)F.N=O: ΔE = 115 ± 3 kJ/mol, barrier 219 ± 3 kJ/mol
→ C=C(F)/C(=C/C)CS.NO: ΔE = 75 ± 3 kJ/mol, barrier 263 ± 3 kJ/mol
→ C[C@H](F)[C@@]1([C@@H](C)ON)CS1: ΔE = -9 ± 3 kJ/mol, barrier 265 ± 3 kJ/mol
→ C[C@@H](F)[C@]1([C@@H](C)ON)CS1: ΔE = -5 ± 3 kJ/mol, barrier 267 ± 3 kJ/mol
→ C=C(F)/C(=C\C)CS.NO: ΔE = 85 ± 3 kJ/mol, barrier 281 ± 3 kJ/mol